Loss of hydrogen fluoride: 16 computed examples (gas phase, electronic energies; products apart; closed-shell steps only; ±0.7 kcal/mol)

(barrier, reaction energy; kcal/mol)
- N=C1OC(F)(CSCCl)P1 → F.N=C1O/C(=C\SCCl)P1: 59, 16
- NC(F)(F)CCCCl → F.N/C(F)=C\CCCl: 54, 24
- NOC(CF)CC=O → C=C(CC=O)ON.F: 69, 9
- FC(F)c1ncccc1S → F.F/C=C1/N=CC=CC1=S: 48, 36
- C[C@@]1(S)[C@H]2C(=O)[C@@](C)(F)[C@H]21 → C=C1C(=O)[C@H]2[C@@H]1[C@]2(C)S.F: 63, 16
- C=C=C(F)PC(=S)C(N)=O → C=C=C=PC(=S)C(N)=O.F: 58, 9
- Nc1cccnc1C(F)F → F.N=C1C=CC=N/C1=C/F: 51, 41
- C[C@H](S)[C@H](O)C#CC[C@@H](N)F → C[C@H](S)[C@H](O)C#CCC=N.F: 48, 16
- CCO[C@H]1[C@H](CC)[C@]1(F)S → CCO[C@@H]1C(=S)[C@H]1CC.F: 52, 19
- N#CCOCCC(F)Cl → F.N#CCOC/C=C/Cl: 70, 17
- NC[NH+]=C=C([O-])F → F.NCN=C=C=O: 27, 25
- COC(C)(F)C1CC1 → C=C(OC)C1CC1.F: 50, 19
- O=C=C=C(F)NO → F.O=C=C=C=NO: 50, 17
- CC(C(F)=S)C(C)(C)CS → CC(=C=S)C(C)(C)CS.F: 63, 19
- CC(C)C(C)(F)C(C)C → CC(C)=C(C)C(C)C.F: 62, 16
- C=CC(F)NO[SiH3] → C=C=CNO[SiH3].F: 60, 30